Computed reactions, easiest found (gas phase, no zero-point energy; reactants and products apart; closed-shell steps only)

product, barrier, reaction energy (kcal/mol)

Start: O=CC(/C=C/CC(=O)O)CCO
O=C(O)C/C=C/[C@@H]1CCO[C@H]1O	37.2 ± 0.5	-8.0 ± 0.5
O=C[C@@H]1CCO[C@@H](CC(=O)O)C1	65.7 ± 0.5	-14.6 ± 0.5
C=O.O=C(O)C/C=C/C=C\CO	73.7 ± 0.5	28.1 ± 0.5  (loss of formaldehyde)
O=COCCC/C=C/CC(=O)O	81.6 ± 0.5	-12.9 ± 0.5
C=O.CC(C=O)/C=C/CC(=O)O	94.2 ± 0.5	18.2 ± 0.5  (loss of formaldehyde)

Start: CP(C)CC(=O)Br
Br.CP(C)C=C=O	36.3 ± 0.6	25.4 ± 0.6  (loss of hydrogen bromide)
C=C(O)Br.C=PC	53.8 ± 0.5	52.1 ± 0.5
C=C=O.CP(C)Br	53.8 ± 0.5	15.9 ± 0.5  (loss of ketene)
C=C(Br)OP(C)C	60.9 ± 0.5	14.1 ± 0.5  ([1,3] shift of a group)
Br.CP1CC(=O)C1	64.1 ± 0.5	22.3 ± 0.6  (loss of hydrogen bromide)
CP(C)/C=C(\O)Br	76.2 ± 0.5	17.3 ± 0.5  ([1,3] hydrogen shift)
CP(C)C(Br)C=O	76.9 ± 0.5	13.0 ± 0.5

Start: C#N.COCOCNC(C)=O
C=NN(COCOC)C(C)=O	89.0 ± 0.8	12.2 ± 0.8  (addition)

Start: CCO/C=C(/CC)CS
C=C.CCC(C=O)CS	49.8 ± 0.6	11.9 ± 0.6  (loss of ethylene)
C=C.CC/C(=C/O)CS	69.7 ± 0.6	17.2 ± 0.6  (loss of ethylene)
CCC(C=O)(CC)CS	80.6 ± 2.1	-14.4 ± 0.6  ([1,3] shift of a group)

Start: CC#CCOCOC.Oc1ccccc1
COCOC/C=C(\C)C1C=CC=CC1=O	37.0 ± 0.6	-13.2 ± 0.6  (addition)

Start: O=CC(/C=C/OC(F)(F)F)CCO
O[C@@H]1OCC[C@H]1/C=C/OC(F)(F)F	39.4 ± 0.9	-7.7 ± 0.9
O=C[C@@H]1CCO[C@H]1COC(F)(F)F	60.3 ± 0.9	-11.2 ± 0.9
O=C[C@@H]1CCO[C@@H]1COC(F)(F)F	60.6 ± 0.9	-8.8 ± 0.9
O=C[C@@H]1CCO[C@@H](OC(F)(F)F)C1	63.3 ± 0.9	-20.6 ± 0.9
C=O.CC(C=O)/C=C/OC(F)(F)F	95.9 ± 0.9	20.0 ± 0.9  (loss of formaldehyde)

Start: COC(=O)COCOCNC(C)=O
C=NC(C)=O.COC(=O)COCO	63.7 ± 0.9	24.3 ± 0.9
C.COC(=O)COCOCN=C=O	90.4 ± 0.9	17.6 ± 0.9  (loss of methane)

Start: C#N.COCOCOC(F)(F)F
C=N.CO[C]OCOC(F)(F)F	69.6 ± 0.8	39.6 ± 0.8
C/N=C\OCOCOC(F)(F)F	84.6 ± 0.9	-11.1 ± 0.8
COCO/C=N\COC(F)(F)F	89.2 ± 0.9	-8.9 ± 0.8
CC#N.OCOCOC(F)(F)F	89.9 ± 0.8	-16.7 ± 0.8